Reactions found by calculation (gas phase, no zero-point energy; products apart; closed-shell steps only; ±0.6 kcal/mol)

C/C(=C(\Br)[CH:2](C)[CH2:1]C)[NH2:3] → CC(/C(Br)=[CH:2]/C)=[NH:3].C[CH3:1] (loss of ethane): broken C1-C2, N3-H4; formed C1-H4; Ea = 66.1 kcal/mol, ΔE = +16.9 kcal/mol

CC[CH:1](/C(Br)=C(/C)[NH2:3])[CH3:2] → CC/[CH:1]=C(/Br)C(C)=[NH:3].[CH4:2] (loss of methane): broken C1-C2, N3-H4; formed C2-H4; Ea = 72.9 kcal/mol, ΔE = +18.4 kcal/mol